Lowest calculated barriers found (gas phase, no zero-point energy; products apart; closed-shell steps only; machine-learned potential)

product, barrier, reaction energy (kcal/mol)

Start: CC(OS(C)(=O)=O)[Si](C)(C)C
C=C[Si](C)(C)C.CS(=O)(=O)O	40.0 ± 0.8	15.6 ± 0.8
C=S(=O)(O)OC(C)[Si](C)(C)C	68.0 ± 0.8	48.4 ± 0.8  ([1,3] hydrogen shift)
C=[Si](C)C.CCOS(C)(=O)=O	96.0 ± 0.8	50.6 ± 0.8
Start: C=C(/C(C)=C/CC)C(C)CF
CC[C@@H]1CC([C@@H](C)CF)=C1C	40.7 ± 0.8	4.0 ± 0.8  (ring closure (ring of 4))
C/C=C/F.C=C=C(C)CCC	70.4 ± 0.8	36.3 ± 0.8
Start: SCC1(S)COP1
C=C(S)CS.O=P	43.5 ± 0.5	15.8 ± 0.5  (retro-[2+2] cycloaddition)
POCC(=[SH+])C[S-]	56.6 ± 2.1	52.7 ± 2.1
C=O.P=C(S)CS	64.1 ± 0.5	27.0 ± 0.5  (retro-[2+2] cycloaddition)
S.SCC1=[PH]2OC12	73.2 ± 2.1	21.1 ± 0.5  (loss of hydrogen sulfide)
COPC(=S)CS	74.8 ± 0.5	-1.3 ± 0.5
Start: CCC[C@@H]1O[C@@H]1CC
C/C=C/C(O)CCC	61.9 ± 0.3	-10.8 ± 0.3
CCCCC(=O)CC	63.2 ± 2.0	-25.8 ± 0.3
Start: CBC(C)(C)CCBr
CB(C)C(C)CCBr	44.1 ± 0.6	-9.4 ± 0.6
CCC(C)(C)B(C)Br	53.5 ± 0.6	-31.1 ± 0.6
Br.C=CC(C)(C)BC	60.4 ± 0.6	23.4 ± 0.6  (loss of hydrogen bromide)
B=C.CC(C)CCBr	65.7 ± 0.6	49.4 ± 0.6
Start: CCCC(=C=C(N)F)N=O
CCCC(=C=C([NH-])F)[NH+]=O	30.0 ± 2.1	20.1 ± 2.1  ([1,5] hydrogen shift)
CCC/C(=C/C(=N)F)N=O	48.5 ± 0.7	-22.7 ± 0.7  ([1,3] hydrogen shift)
CCCC(=C=C=N)N=O.F	54.2 ± 2.1	15.8 ± 2.1  (loss of hydrogen fluoride)